Easiest reactions found, calculated (gas phase, no zero-point energy; reactants and products apart; from a machine-learned potential, ±0.7 kcal/mol)

Reactant: C=NC(=S)Cl.CCCC1N2NN12
Product: S/C(Cl)=N\CCCCC1N2NN12
Barrier: 39.9 kcal/mol
Reaction energy: -22.7 kcal/mol

Reactant: C=NC(=S)Cl.CCCC1N2NN12
Product: CC(C/N=C(\S)Cl)CC1N2NN12
Barrier: 41.5 kcal/mol
Reaction energy: -23.4 kcal/mol

* * *

Reactant: C=CSC(C)(F)/C=N/O
Product: C/C(F)=C\N(O)CC=S
Barrier: 39.6 kcal/mol
Reaction energy: 15.2 kcal/mol

Reactant: C=CSC(C)(F)/C=N/O
Product: C=C(F)/C=N/O.CC=S
Barrier: 49.7 kcal/mol
Reaction energy: 20.1 kcal/mol

Reactant: C=CSC(C)(F)/C=N/O
Product: C=CSC(C)(F)C#N.O
Barrier: 63.3 kcal/mol
Reaction energy: -26.4 kcal/mol

Reactant: C=CSC(C)(F)/C=N/O
Product: CC(F)=C=NO.CC=S
Barrier: 66.3 kcal/mol
Reaction energy: 40.1 kcal/mol